Computed reactions, easiest found (gas phase, no zero-point energy; products apart; closed-shell steps only; machine-learned potential)

**CCN(C=O)Cc1ccncc1**
* C=C.O/C=N/Cc1ccncc1, Ea = 64.3 ± 0.8 kcal/mol   reaction energy 35.0 ± 0.8 kcal/mol
* C=C1C=CN=CC1O/C=N\CC, Ea = 77.4 ± 0.8 kcal/mol   reaction energy 52.5 ± 0.8 kcal/mol
* C=C1C=CN=CC1.CCN=C=O, Ea = 85.7 ± 0.9 kcal/mol   reaction energy 39.8 ± 0.8 kcal/mol
* O=CN1CCC2C=C(CC=N2)C1, Ea = 90.6 ± 0.8 kcal/mol   reaction energy 44.4 ± 0.8 kcal/mol
* CCN1C[C@@H]2C=CN=C[C@H]2C1=O, Ea = 108.1 ± 0.8 kcal/mol   reaction energy 16.4 ± 0.8 kcal/mol

* * *

**N#Cc1ccc(CN(C=O)CBr)cc1**
* Cc1ccc(C#N)cc1.O=C=NCBr, Ea = 87.7 ± 1.1 kcal/mol   reaction energy 11.8 ± 1.0 kcal/mol
* C=O.N#Cc1ccc(C/N=C\Br)cc1, Ea = 91.2 ± 1.0 kcal/mol   reaction energy 39.4 ± 1.0 kcal/mol

* * *

**O=CN(CF)CC1CO1**
* [CH2-]/[O+]=C\CN(C=O)CF, Ea = 61.8 ± 2.1 kcal/mol   reaction energy 47.3 ± 0.6 kcal/mol
* CC(=O)CN(C=O)CF, Ea = 63.9 ± 2.1 kcal/mol   reaction energy -28.0 ± 0.6 kcal/mol
* O=CN(/C=C/CO)CF, Ea = 64.0 ± 0.6 kcal/mol   reaction energy -10.5 ± 0.6 kcal/mol
* O=CN(/C=C\CO)CF, Ea = 64.9 ± 0.6 kcal/mol   reaction energy -10.4 ± 0.6 kcal/mol
* O=CN1C[C@@H](CO)[C@H]1F, Ea = 86.2 ± 0.8 kcal/mol   reaction energy -8.2 ± 0.6 kcal/mol

* * *

**CC#CCN(C=O)COC(C)=O**
* C=C=C(C)O/C=N/COC(C)=O, Ea = 53.4 ± 0.8 kcal/mol   reaction energy 21.6 ± 0.8 kcal/mol

* * *

**CC(=O)NCN(C=O)C[SiH3]**
* C=NC(C)=O.O/C=N/C[SiH3], Ea = 42.9 ± 0.7 kcal/mol   reaction energy 45.5 ± 0.7 kcal/mol
* CC1=NCN(CO)C[SiH2]O1, Ea = 49.5 ± 0.8 kcal/mol   reaction energy -1.6 ± 0.7 kcal/mol
* C=C(O)NCN(C=O)C[SiH3], Ea = 68.6 ± 0.7 kcal/mol   reaction energy 25.5 ± 0.7 kcal/mol
* C=C([O-])[NH2+]CN(C=O)C[SiH3], Ea = 80.3 ± 0.7 kcal/mol   reaction energy 43.5 ± 0.7 kcal/mol
* C.O=C=NCN(C=O)C[SiH3], Ea = 87.7 ± 0.7 kcal/mol   reaction energy 19.9 ± 0.7 kcal/mol

* * *

**CC#CCN(C=O)CCOC**
* C=C=CC.COC/C=N/C=O, Ea = 61.9 ± 0.8 kcal/mol   reaction energy 28.7 ± 0.8 kcal/mol
* C=C=CC.COCCN=C=O, Ea = 65.6 ± 0.8 kcal/mol   reaction energy 9.8 ± 0.8 kcal/mol
* C=NC=O.CC#CCCOC, Ea = 107.0 ± 2.1 kcal/mol   reaction energy 28.6 ± 0.8 kcal/mol